[R]N1C=CNC=C1 ([1,2] hydrogen shift): computed barriers for 19 substituents R (electronic energies, gas phase; closed-shell steps only; lowest routes found; from a machine-learned potential)

R = difluoromethyl: FC(F)N1C=CNC=C1 → FC(F)[N+]1=CCN=C[CH-]1

| R | barrier (kJ/mol) | reaction energy (kJ/mol) |
|---|---|---|
| formyl | 311 ± 10 | 115 ± 6 |
| methoxycarbonyl | 311 ± 9 | 112 ± 4 |
| isopropenyl | 313 ± 9 | 66 ± 3 |
| acetyl | 313 ± 10 | 112 ± 5 |
| cyclobutyl | 313 ± 9 | 48 ± 3 |
| 4-aminophenyl | 314 ± 9 | 53 ± 4 |
| 2-hydroxyethyl | 314 ± 9 | 49 ± 3 |
| cyclopropyl | 315 ± 9 | 55 ± 3 |
| isopropyl | 315 ± 9 | 47 ± 3 |
| vinyl | 315 ± 9 | 71 ± 2 |
| 4-chlorophenyl | 316 ± 9 | 62 ± 4 |
| carbamoyl | 317 ± 9 | 99 ± 4 |
| aminomethyl | 317 ± 9 | 54 ± 2 |
| 4-pyridyl | 317 ± 9 | 78 ± 4 |
| 4-cyanophenyl | 317 ± 9 | 76 ± 4 |
| carboxymethyl | 317 ± 9 | 56 ± 3 |
| silyl | 319 ± 9 | 67 ± 2 |
| difluoromethyl | 319 ± 9 | 85 ± 3 |
| trifluoromethyl | 320 ± 10 | 93 ± 4 |